[1,5] hydrogen shift, calculated (gas phase, no zero-point energy; closed-shell steps only; from a machine-learned potential)

(barrier, reaction energy; kcal/mol)
FC1=COC=C(P)S1 | FC1=[S+]C([PH-])=COC1 | 73.4 ± 0.6 | 35.7 ± 2.1
C=CC1=CC1Cl | C/C=C1C=C/1Cl | 71.6 ± 0.4 | 13.5 ± 0.4
C=C/C(OCOC)=[O+]/C | C/C=C(/OC)O/C=[O+]\C | 52.5 ± 0.4 | 8.0 ± 0.4
COCC[C+](C)CC#N | C=C(CC#[NH+])CCOC | 43.6 ± 0.6 | -12.4 ± 0.6
C=C1CC(C)/C1=C/N | CC1=C(C=N)C(C)C1 | 31.6 ± 0.6 | -1.6 ± 0.6